[4+2] cycloaddition, calculated (gas phase, electronic energies; relative to separate molecules; from a machine-learned potential)

(barrier, reaction energy; kJ/mol)
- C1=CCC=C1.O=CC1=CCC1 → C1=C[C@@H]2[C@@H]3CCC3=CO[C@@H]2C1: 108 ± 2, -83 ± 2
- C=CC(=C)C.CC#CC1=CCC1 → C=C(C)[C@@H]1CC(C)=C=C2CC[C@@H]21: 110 ± 2, -36 ± 2
- C1=C(c2ccncc2)CC1.C1=CCC=C1 → C1=C[C@H]2C[C@@H]1[C@@]1(c3ccncc3)CC[C@@H]21: 67 ± 4, -113 ± 4
- COCC1=CCC1.c1ccncc1 → COC[C@@]12CC[C@@H]1[C@H]1C=C[C@@H]2C=N1: 114 ± 4, -50 ± 4
- C1=CCC1.Oc1ccccc1 → O[C@]12C=C[C@H](C=C1)[C@@H]1CC[C@@H]12: 136 ± 2, -11 ± 2
- C=P.N#Cc1ccc(C2=CCC2)cc1 → N#C[C@]12C=C[C@](C3=CCC3)(C=C1)CP2: 90 ± 4, -1 ± 4
- C=CC=C.N#CC1=CCC1 → N#C[C@@]12CC=CC[C@@H]1CC2: 83 ± 3, -193 ± 3
- C=P.Clc1ccc(C2=CCC2)cc1 → ClC1=C[C@@H]2PC[C@@H]3CCC3=C2C=C1: 64 ± 4, -77 ± 4
- FC1=CCC1.Nc1ccccc1 → NC1=C[C@@H]2C=C[C@H]1[C@H]1CC[C@@]21F: 145 ± 4, -28 ± 4
- C=CC=C.C=CCC1=CCC1 → C=CC[C@@]12CC=CC[C@@H]1CC2: 96 ± 2, -191 ± 2